Calculated relative energies of isomers, kcal/mol (electronic energies, gas phase; best shapes found; ±0.7 kcal/mol)

| isomer | energy |
|---|---|
| CC#CC(=N)CS | 0.0 |
| CC#C/C(N)=C\S | 1.5 |
| CC#CC1(N)CS1 | 4.4 |
| C=C=C=C(N)CS | 10.5 |

| isomer | energy |
|---|---|
| C[C@@H]1CS[C@H](Cl)C(Br)=C1F | 0.0 |
| C[C@@]1([C@@H](F)/C(Br)=C/Cl)CS1 | 15.7 |
| CC1(/C(F)=C(\Br)CCl)CS1 | 17.3 |
| CC(=C/S)/C(F)=C(/Br)CCl | 17.5 |
| C/C(CS)=C(F)/C(Br)=C/Cl | 18.9 |
| C=C(C)C(F)(S)/C(Br)=C/Cl | 22.5 |
| C[C@@]1(CS)C(F)=C(Br)[C@@H]1Cl | 22.7 |
| CC(Br)(CS)C(F)=C=CCl | 33.2 |